Calculated reactions (electronic energies, gas phase; relative to separate molecules; closed-shell steps only; machine-learned potential)

# C=NC1OCN=C1C

| product | barrier (kcal/mol) | kind |
|---|---|---|
| CN1[C@H]2OC=N[C@]21C | 46.4 ± 0.6 |  |
| C#N.CC1=COCN1 | 54.4 ± 0.6 | loss of hydrogen cyanide |
| C=C1C2NCN1CO2 | 59.3 ± 0.6 |  |
| C=NC(=O)C(C)N=C | 60.9 ± 0.6 |  |

---

# C[C@H](F)[C@@H](N)OC(=S)S

| product | barrier (kcal/mol) | kind |
|---|---|---|
| C/C(F)=C/N.O=C(S)S | 28.1 ± 0.6 |  |
| C[C@H](F)[C@@H](N)O.S=C=S | 44.5 ± 0.6 |  |
| C=CC(N)OC(=S)S.F | 68.7 ± 0.6 | loss of hydrogen fluoride |

---

# O=CSN=C=S.S=C1CSC1S

| product | barrier (kcal/mol) | kind |
|---|---|---|
| O=CSC1SCC1=S.S=C=NS | 35.4 ± 0.8 |  |
| O[C@H](SN=C=S)S[C@@H]1SCC1=S | 36.6 ± 0.9 | addition |

---

# O=C1OCOC1(F)OCBr

| product | barrier (kcal/mol) | kind |
|---|---|---|
| F[C@@]12OCO[C@]1(Br)OCO2 | 70.3 ± 0.7 |  |
| FCBr.O=C1OCOC1=O | 73.0 ± 0.7 |  |
| O=CBr.OC1=C(F)OCO1 | 74.9 ± 0.8 |  |
| O=COC(F)(C=O)OCBr | 78.4 ± 0.8 |  |
| O=C1[C@H](Br)O[C@@]1(F)OCO | 83.7 ± 0.7 |  |

---

# C/C=N\C(=N\N)C1=CS1

| product | barrier (kcal/mol) | kind |
|---|---|---|
| C/C=N\C(N=N)=C1\CS1 | 23.8 ± 0.6 | [1,5] hydrogen shift |
| C/C=N\C(C=C=S)=N\N | 25.4 ± 2.1 |  |
| C=C/N=C(\NN)C1=CS1 | 34.6 ± 0.7 | [1,5] hydrogen shift |

---

# C=C/C(BC)=C(\N)C(C)N

| product | barrier (kcal/mol) | kind |
|---|---|---|
| CB/C(=C/C)C(=N)C(C)N | 32.8 ± 0.7 | [1,5] hydrogen shift |
| C/C=C1/[BH-](C)[NH2+]C(C)C1=N | 38.0 ± 0.7 |  |